Calculated reactions and barriers (gas phase, electronic energies; products apart; closed-shell steps only; machine-learned potential)

C[C:3](COC(=[CH2:1])[OH:2])=[O:4]>>C[C:3]1([OH:4])COC(=[O:2])[CH2:1]1
broken O2–H5; formed C1–C3, O4–H5
activation energy 32.4 ± 0.3 kcal/mol   ΔE -29.5 ± 0.3 kcal/mol

C=[C:1]([OH:2])[O:3]CC(C)=O>>C=[C:1]=[O:2].CC(=O)C[OH:3]
broken C1–O3, O2–H4; formed O3–H4
activation energy 46.6 ± 0.3 kcal/mol   ΔE 10.3 ± 0.3 kcal/mol

CC(=O)COC(=[CH2:1])[OH:2]>>CC(=O)COC([CH3:1])=[O:2]
broken O2–H3; formed C1–H3
activation energy 48.4 ± 0.3 kcal/mol   ΔE -27.1 ± 0.3 kcal/mol

C=C(O)O[CH2:1]C(C)=[O:2]>>C=C(O)O/[CH:1]=C(\C)[OH:2]
broken C1–H3; formed O2–H3
activation energy 69.3 ± 0.3 kcal/mol   ΔE 11.9 ± 0.3 kcal/mol

C1CC(=[O:3])C(=[C:2]=[CH2:1])O1>>C1Cc2c([cH:2][cH:1][o:3]2)O1
broken C1–H4; formed C1–O3, C2–H4
activation energy 56.8 ± 0.3 kcal/mol   ΔE -12.4 ± 0.3 kcal/mol

C=C=C1OC[CH2:1]C1=[O:2]>>C=C=C1OC[CH:1]=C1[OH:2]
broken C1–H3; formed O2–H3
activation energy 76.3 ± 0.3 kcal/mol   ΔE 7.5 ± 0.3 kcal/mol

C=C=C1C(=O)[CH2:3][CH2:2][O:1]1>>C=C=C(C(=O)[CH:3]=[CH2:2])[OH:1]
broken O1–C2, C3–H4; formed O1–H4
activation energy 77.8 ± 0.3 kcal/mol   ΔE 4.5 ± 0.3 kcal/mol

C=C=[C:1]1OC[CH2:2][C:3]1=O>>C=C=[CH:1]OC[CH:2]=[C:3]=O
broken C1–C3, C2–H4; formed C1–H4
activation energy 82.8 ± 0.3 kcal/mol   ΔE 23.4 ± 0.3 kcal/mol

CCc1cc[cH:1][c:2]([CH3:3])c1>>CCC1=C[C@@H:2]2[C@H:1](C=C1)[CH2:3]2
broken C3–H4; formed C1–C3, C2–H4
activation energy 87.6 ± 2.1 kcal/mol   ΔE 37.7 ± 0.4 kcal/mol

CCc1cc[cH:1]c(C)[cH:2]1>>CCC1=[C:2]=C(C)[CH2:1]C=C1
broken C2–H3; formed C1–H3
activation energy 106.9 ± 0.4 kcal/mol   ΔE 73.9 ± 0.4 kcal/mol

F[C:4](F)=N[CH2:3][CH2:2][CH3:1]>>F[CH:4](F)N=[CH2:3].[CH2:1]=[CH2:2]
broken C1–H5, C2–C3; formed C4–H5
activation energy 61.6 ± 0.5 kcal/mol   ΔE 30.3 ± 0.5 kcal/mol

C[CH2:1][CH2:2][N:3]=C(F)F>>C[CH:1]=[CH2:2].FC(F)=[NH:3]
broken C1–H4, C2–N3; formed N3–H4
activation energy 80.3 ± 0.5 kcal/mol   ΔE 18.4 ± 0.5 kcal/mol

C[CH2:1]CN=[C:2](F)[F:3]>>C[CH:1]1CN=[C:2]1F.[FH:3]
broken C1–H4, C2–F3; formed C1–C2, F3–H4
activation energy 99.5 ± 0.5 kcal/mol   ΔE 19.4 ± 0.5 kcal/mol

CC[CH2:1]N=[C:2](F)[F:3]>>CC[CH:1]1N=[C:2]1F.[FH:3]
broken C1–H4, C2–F3; formed C1–C2, F3–H4
activation energy 101.5 ± 0.5 kcal/mol   ΔE 40.8 ± 0.5 kcal/mol

F[C:2](=NCC[CH3:1])[F:3]>>F/[CH:2]=N/CC[CH2:1][F:3]
broken C1–H4, C2–F3; formed C1–F3, C2–H4
activation energy 103.5 ± 0.5 kcal/mol   ΔE 5.5 ± 0.5 kcal/mol

C=C/[CH:1]=C(\Cl)[CH2:2][O:3][NH2:4]>>C=C[CH2:1]C(Cl)=[CH2:2].[O:3]=[NH:4]
broken C2–O3, N4–H5; formed C1–H5
activation energy 49.1 ± 0.6 kcal/mol   ΔE 27.6 ± 0.6 kcal/mol

NOC/[C:2](Cl)=C/C=[CH2:1]>>NOC[C:2]1(Cl)C=C[CH2:1]1
formed C1–C2
activation energy 55.4 ± 0.6 kcal/mol   ΔE 10.2 ± 0.6 kcal/mol

C=C/C=C(\Cl)[CH2:1][O:2][NH2:3]>>C=C/C=C(\Cl)[CH:1]=[O:2].[NH3:3]
broken C1–H4, O2–N3; formed N3–H4
activation energy 63.1 ± 0.6 kcal/mol   ΔE -35.1 ± 0.6 kcal/mol

C=C/C=[C:1](\[Cl:2])[CH2:3]ON>>C=CC=[C:1]=[CH:3]ON.[ClH:2]
broken C1–Cl2, C3–H4; formed Cl2–H4
activation energy 72.9 ± 0.6 kcal/mol   ΔE 31.3 ± 0.6 kcal/mol

C[N:1]1[SiH2]C[NH:3][CH2:2]1>>C[NH:1][SiH2]C[N:3]=[CH2:2]
broken N1–C2, N3–H4; formed N1–H4
activation energy 62.4 ± 0.5 kcal/mol   ΔE 5.6 ± 0.4 kcal/mol

CN1C[NH:1]C[SiH2:2]1>>CN1C[NH2+:1]C[SiH-:2]1
broken Si2–H3; formed N1–H3
activation energy 66.3 ± 0.4 kcal/mol   ΔE 45.0 ± 0.4 kcal/mol

CN1[SiH2]C[NH:2][CH2:1]1>>CN1[SiH2]C[N:2]=[CH:1]1.[H:3][H:4]
broken C1–H3, N2–H4; formed H3–H4
activation energy 76.3 ± 0.4 kcal/mol   ΔE 17.0 ± 0.4 kcal/mol

C[N:1]1CN[CH2:2][SiH2]1>>C[NH+:1]1CN[CH-:2][SiH2]1
broken C2–H3; formed N1–H3
activation energy 76.7 ± 0.4 kcal/mol   ΔE 53.1 ± 0.5 kcal/mol

CN1C[NH:1][CH2:2][SiH2:3]1>>CN(C[N:1]=[CH2:2])[SiH3:3]
broken N1–H4, C2–Si3; formed Si3–H4
activation energy 87.6 ± 0.5 kcal/mol   ΔE 17.9 ± 0.4 kcal/mol

BrC[C@H:5]1[C@H:2]([NH2:1])[C@@H:3]1[Cl:4]>>BrC/[CH:5]=[CH:3]/[CH:2]=[NH:1].[ClH:4]
broken N1–H6, C2–C5, C3–Cl4; formed Cl4–H6
activation energy 27.7 ± 0.5 kcal/mol   ΔE 1.1 ± 0.5 kcal/mol

C/C=[C:1]1\[C:2](=O)[O:3][CH:4]1C>>CC=[C:1]=[CH:4]C.O=[C:2]=[O:3]
broken C1–C2, O3–C4
activation energy 50.0 ± 0.4 kcal/mol   ΔE 0.9 ± 0.4 kcal/mol

CC1OC(=[O:2])/C1=C\[CH3:1]>>CC1OC([OH:2])=C1C=[CH2:1]
broken C1–H3; formed O2–H3
activation energy 50.9 ± 0.3 kcal/mol   ΔE 27.8 ± 0.3 kcal/mol